Computed reactions, easiest found (electronic energies, gas phase; reactants and products apart; ±0.7 kcal/mol)

**COC(SC)C(=O)C(C)=O**

| product | reaction energy (kcal/mol) | barrier (kcal/mol) |
|---|---|---|
| C=S.CO/C=C(\O)C(C)=O | +28 | 40 |
| C=O.CS/C=C(/O)C(C)=O | +13 | 61 |
| CO/C(SC)=C(/O)C(C)=O | +2 | 72 |
| CS[C@@H]1OC[C@@]12O[C@]2(C)O | +27 | 73 |
| CSC1OCO/C1=C(/C)O | +3 | 79 |

**C[C@@]1(/C(O)=N/N)C=C[C@H]1Cl**

| product | reaction energy (kcal/mol) | barrier (kcal/mol) |
|---|---|---|
| CC(=C\C=C\Cl)/C(O)=N/N | -13 | 30 |
| C[C@]12C(Cl)=C[C@H]1[C@@]2(O)NN | +34 | 56 |

**C=C=C(O)CN.CC1NSC1=O**

| product | reaction energy (kcal/mol) | barrier (kcal/mol) |
|---|---|---|
| C=C1C(=O)[C@@H](C)NS[C@]1(O)CN | -47 | 23 |